Calculated reaction energies (gas phase, no zero-point energy; products apart; ±2 kJ/mol)

{
 "reactant": "CN/C(Cl)=N/CF",
 "reactions_kj_mol": [
  {
   "product": "CN=C=NCF.Cl",
   "reaction_energy": 83,
   "type": "loss of hydrogen chloride"
  },
  {
   "product": "C=NC(F)(Cl)NC",
   "reaction_energy": 38,
   "type": "[1,3] shift of a group"
  }
 ]
}